Lowest calculated barriers found (electronic energies, gas phase; relative to separate molecules; from a machine-learned potential, ±2 kJ/mol)

From C/C=C/CF.CO

| product | barrier (kJ/mol) | reaction energy (kJ/mol) | kind |
|---|---|---|---|
| COC(C)CCF | 206 | -78 | addition |
| CCC(CF)OC | 229 | -70 | addition |